Easiest reactions found, calculated (electronic energies, gas phase; reactants and products apart; from a machine-learned potential)

NCC1=NC1=O
→ N#CCN.[C-]#[O+]: barrier 16.2 ± 0.4 kcal/mol, energy change -31.9 ± 0.4 kcal/mol
→ C=N.N=C=C=O: barrier 54.5 ± 0.4 kcal/mol, energy change 36.4 ± 0.4 kcal/mol
→ C=N.OC1=C=N1: barrier 60.9 ± 0.4 kcal/mol, energy change 62.6 ± 0.4 kcal/mol
→ OC1=NC12CN2: barrier 76.0 ± 0.5 kcal/mol, energy change 29.8 ± 0.4 kcal/mol
CC1CC=C(/N=C/S)O[SiH2]1
→ CC1CC/C(=N/C=[SH+])O[SiH-]1: barrier 53.0 ± 0.8 kcal/mol, energy change 40.3 ± 2.1 kcal/mol
→ C=C[SiH2]OC(C=C)/N=C/S: barrier 69.5 ± 0.7 kcal/mol, energy change 27.8 ± 0.7 kcal/mol
→ CC([SiH3])/C=C\C(=O)/N=C/S: barrier 71.2 ± 0.8 kcal/mol, energy change 33.9 ± 0.7 kcal/mol
→ CC1C=C/C(=N/CS)O[SiH2]1: barrier 83.4 ± 0.7 kcal/mol, energy change -1.7 ± 0.7 kcal/mol
C[C@@H]1[C@@H]2C(=O)N12
→ C/C=C/N=C=O: barrier 24.9 ± 0.4 kcal/mol, energy change -45.2 ± 0.4 kcal/mol
→ CC1C=N1.[C-]#[O+]: barrier 30.8 ± 0.4 kcal/mol, energy change -0.5 ± 0.4 kcal/mol
→ C/C=N\C=C=O: barrier 38.5 ± 0.4 kcal/mol, energy change -18.3 ± 0.4 kcal/mol
→ CC1NC1=C=O: barrier 58.9 ± 0.5 kcal/mol, energy change 6.7 ± 0.4 kcal/mol
→ CC1N=C1C=O: barrier 62.6 ± 0.5 kcal/mol, energy change -0.6 ± 0.4 kcal/mol
→ C=CC1NC1=O: barrier 65.6 ± 0.5 kcal/mol, energy change -7.1 ± 0.4 kcal/mol
CC1=NOC1=O.N#C[N-]C12N3N1[S+]32
→ C=C1C(=O)ON1C(=N)N=C1N2SN12: barrier 33.6 ± 0.9 kcal/mol, energy change -14.2 ± 0.9 kcal/mol